Lowest calculated barriers found (gas phase, electronic energies; reactants and products apart; closed-shell steps only)

Reactions of C[C@H]1CCCN(S)[C@@H]1C
1. CC1=[N+]([S-])CCCC1C.[H][H]; activation energy 48.6 ± 0.6 kcal/mol   energy change +26.3 ± 0.6 kcal/mol  (loss of hydrogen)
2. C[C@H]1CCC=N[C@@H]1C.S; activation energy 66.9 ± 2.1 kcal/mol   energy change +4.8 ± 0.6 kcal/mol  (loss of hydrogen sulfide)
3. CCCC(C)/C(C)=N\S; activation energy 80.9 ± 2.1 kcal/mol   energy change +5.3 ± 0.6 kcal/mol

Reactions of C=NC[C@H]1[C@H](CCl)NN1C
1. C=NC.CN1C=C(CCl)N1; activation energy 67.7 ± 0.7 kcal/mol   energy change +24.7 ± 0.7 kcal/mol
2. C=NCC1[C-](CCl)N[NH+]1C; activation energy 78.1 ± 0.7 kcal/mol   energy change +63.0 ± 0.7 kcal/mol  (hydrogen shift)
3. CN1[C@H]2CNCN1[C@H]2CCl; activation energy 94.3 ± 0.7 kcal/mol   energy change -5.4 ± 0.7 kcal/mol

Reactions of CC(=N)C(=N)O.CC(C)C(F)=S
1. C=C(NSC(F)C(C)C)C(=N)O; activation energy 41.9 ± 0.8 kcal/mol   energy change +2.5 ± 0.8 kcal/mol  (addition)
2. CC(=N)C(O)NSC(F)=C(C)C; activation energy 47.1 ± 0.8 kcal/mol   energy change +11.5 ± 0.8 kcal/mol  (addition)

Reactions of O=C(O)C1(CS)CO1
1. O=C1OC1(CO)CS; activation energy 38.0 ± 0.6 kcal/mol   energy change +14.7 ± 0.6 kcal/mol
2. OC1(O)SCC12CO2; activation energy 44.8 ± 0.6 kcal/mol   energy change +21.0 ± 0.6 kcal/mol
3. O.O=C1SCC12CO2; activation energy 56.1 ± 0.6 kcal/mol   energy change +20.3 ± 0.6 kcal/mol  (loss of water)
4. O=CC(CS)C(=O)O; activation energy 57.3 ± 2.1 kcal/mol   energy change -19.2 ± 0.6 kcal/mol
5. O=C(O)C1(S)COC1; activation energy 64.1 ± 0.6 kcal/mol   energy change +2.8 ± 0.6 kcal/mol
6. O=C(O)/C(=C/S)CO; activation energy 65.0 ± 0.6 kcal/mol   energy change -15.2 ± 0.6 kcal/mol
7. C=S.OC(O)=C1CO1; activation energy 69.9 ± 0.6 kcal/mol   energy change +70.8 ± 0.6 kcal/mol
8. COC1(C(=O)O)CS1; activation energy 73.3 ± 0.6 kcal/mol   energy change -3.1 ± 0.6 kcal/mol

Reactions of C[C-]1C2O[S+]12
1. CC(=S)C=O; activation energy 24.1 ± 2.0 kcal/mol   energy change -28.5 ± 0.4 kcal/mol
2. C=C=COS; activation energy 77.3 ± 0.4 kcal/mol   energy change +20.7 ± 0.4 kcal/mol

Reactions of C=CN(C)C=S.CB(C)N=C=N
1. C=CN(C)C(S)N(C#N)B(C)C; activation energy 24.2 ± 0.8 kcal/mol   energy change -4.4 ± 0.8 kcal/mol  (addition)
2. C/C=[N+](/C)C([S-])N=C=NB(C)C; activation energy 43.8 ± 0.9 kcal/mol   energy change +13.7 ± 0.8 kcal/mol  (addition)

Reactions of O=C=C1CCOP1
1. O=CC1=POCC1; activation energy 38.9 ± 0.5 kcal/mol   energy change -8.2 ± 0.5 kcal/mol  ([1,3] hydrogen shift)
2. C1#COPOCC1; activation energy 57.6 ± 0.5 kcal/mol   energy change +41.1 ± 0.5 kcal/mol  ([1,3] shift of a group)
3. O=C1OCCC1=P; activation energy 72.4 ± 0.5 kcal/mol   energy change -1.4 ± 0.5 kcal/mol  ([1,3] shift of a group)
4. C=C([PH-])C#[O+].C=O; activation energy 73.3 ± 0.5 kcal/mol   energy change +72.1 ± 2.1 kcal/mol  (retro-[3+2] cycloaddition)
5. C=CC(=C=O)PO; activation energy 73.9 ± 0.5 kcal/mol   energy change +3.3 ± 0.5 kcal/mol
6. O=CCC(=P)C=O; activation energy 74.3 ± 0.5 kcal/mol   energy change +16.1 ± 0.5 kcal/mol

Reactions of C[C@H]1CC[C@]1(F)OC(=S)Cl
1. CC1CC=C1F.O=C(S)Cl; activation energy 38.9 ± 0.7 kcal/mol   energy change +16.4 ± 0.7 kcal/mol
2. C[C@H]1CC[C@]1(F)Cl.O=C=S; activation energy 47.9 ± 0.7 kcal/mol   energy change -20.0 ± 0.7 kcal/mol
3. CC(CCC(=S)Cl)C(=O)F; activation energy 71.6 ± 0.7 kcal/mol   energy change -25.6 ± 0.7 kcal/mol
4. CC(CCC(=O)F)C(=S)Cl; activation energy 73.9 ± 0.7 kcal/mol   energy change -25.7 ± 0.7 kcal/mol
5. C=C(F)OC(=S)Cl.C=CC; activation energy 80.9 ± 2.1 kcal/mol   energy change +34.2 ± 0.7 kcal/mol  (retro-[2+2] cycloaddition)